Computed reactions and their energies (gas phase, no zero-point energy; products apart; closed-shell steps only; from a machine-learned potential, ±0.02 eV)

BC(C)ON(C)C
  BC(C)O.C=NC   ΔE -0.63 eV

C#C/C(=C/C)NOC
  C#CC(=N)CC.C=O   ΔE -1.19 eV  (loss of formaldehyde)

CC/N=C/C(COC)ON
  CCN/C=C(\COC)ON   ΔE 0.23 eV  ([1,3] hydrogen shift)